Computed reactant, transition state and product (gas phase, electronic energies; machine-learned potential, ±0.7 kcal/mol)

CSNOCCC1(C)C=N1 → CSNOCCC(C)C#N

Reactant (Å):
C 1.63 -1.54 -2.98
S 2.74 -0.19 -2.57
N 2.58 -0.21 -0.87
O 1.64 0.79 -0.42
C 0.62 0.13 0.33
C -0.34 1.21 0.78
C -1.48 0.63 1.59
C -2.57 -0.07 0.81
C -1.71 1.07 2.95
N -1.08 -0.02 2.93
H 1.90 -2.43 -2.42
H 1.76 -1.72 -4.05
H 0.60 -1.26 -2.79
H 3.46 0.11 -0.49
H 1.05 -0.38 1.18
H 0.12 -0.61 -0.30
H 0.21 1.94 1.38
H -0.73 1.73 -0.09
H -3.30 -0.50 1.48
H -2.16 -0.87 0.20
H -3.08 0.63 0.15
H -2.11 1.77 3.67

Transition state (Å), 44.8 kcal/mol above it:
C 1.74 -1.35 -3.10
S 2.81 0.00 -2.60
N 2.64 -0.14 -0.90
O 1.65 0.79 -0.40
C 0.66 0.04 0.29
C -0.40 1.04 0.72
C -1.48 0.33 1.50
C -2.84 0.18 0.90
C -1.34 0.30 2.95
N -0.96 -0.17 4.02
H 2.03 -2.27 -2.60
H 1.86 -1.45 -4.18
H 0.70 -1.11 -2.89
H 3.51 0.20 -0.50
H 1.10 -0.46 1.16
H 0.24 -0.72 -0.37
H 0.08 1.81 1.33
H -0.82 1.53 -0.16
H -3.54 -0.27 1.60
H -2.77 -0.47 0.03
H -3.25 1.13 0.55
H -1.85 1.29 3.11

Product (Å), at -41.9 kcal/mol:
C 1.40 -1.34 -3.00
S 2.49 0.03 -2.59
N 2.48 -0.10 -0.89
O 1.64 0.89 -0.27
C 0.54 0.23 0.32
C -0.33 1.31 0.94
C -1.52 0.76 1.73
C -2.48 -0.07 0.89
C -1.05 -0.02 2.88
N -0.66 -0.65 3.77
H 1.74 -2.24 -2.49
H 1.49 -1.49 -4.08
H 0.37 -1.12 -2.75
H 3.41 0.16 -0.57
H 0.89 -0.47 1.08
H -0.01 -0.33 -0.44
H 0.30 1.92 1.59
H -0.71 1.96 0.15
H -3.36 -0.36 1.47
H -2.01 -0.98 0.53
H -2.81 0.51 0.03
H -2.06 1.62 2.14

Changing bonds at start, saddle and product (Å; atoms numbered as listed): C7–N10 1.55, 2.62, 2.63; C9–H22 1.08, 1.13, 2.06; C7–H22 2.45, 1.92, 1.09


C[C@H](Cl)[C@@]1(O)[C@H](C)CP1N → C[C@@H]1CP(N)[C@@H](C)C1=O.Cl (loss of hydrogen chloride)

Reactant (Å):
C -1.26 -0.07 -2.24
C -0.60 -1.00 -1.26
Cl -1.79 -2.29 -0.79
C -0.11 -0.37 0.03
O 0.58 -1.33 0.81
C 0.81 0.87 -0.08
C 2.29 0.63 -0.28
C 0.36 1.49 1.27
P -1.30 0.67 1.09
N -1.48 -0.17 2.54
H -0.52 0.64 -2.64
H -2.06 0.49 -1.77
H -1.67 -0.63 -3.08
H 0.22 -1.56 -1.72
H -0.02 -2.09 0.90
H 0.42 1.50 -0.88
H 2.67 -0.02 0.50
H 2.83 1.57 -0.25
H 2.49 0.16 -1.24
H 0.92 1.03 2.09
H 0.39 2.57 1.35
H -2.39 -0.58 2.69
H -0.73 -0.78 2.83

Transition state (Å), 30.2 kcal/mol above it:
C -1.18 -0.03 -2.30
C -0.49 -0.89 -1.32
Cl -2.28 -2.32 -0.06
C 0.16 -0.42 -0.18
O 0.71 -1.38 0.65
C 0.86 0.94 -0.04
C 2.37 0.85 -0.11
C 0.27 1.44 1.30
P -1.33 0.59 0.95
N -1.51 -0.37 2.27
H -0.50 0.18 -3.13
H -1.51 0.91 -1.87
H -2.05 -0.56 -2.70
H -0.38 -1.94 -1.57
H 0.03 -2.08 0.70
H 0.49 1.58 -0.84
H 2.74 0.17 0.65
H 2.81 1.83 0.06
H 2.69 0.49 -1.08
H 0.80 0.99 2.14
H 0.23 2.52 1.42
H -2.17 -1.13 2.14
H -0.71 -0.62 2.83

Product (Å), at -13.8 kcal/mol:
C -1.26 0.52 -2.10
C -1.00 -0.34 -0.86
Cl -0.57 -4.03 0.13
C 0.46 -0.44 -0.52
O 1.08 -1.49 -0.45
C 1.03 0.89 -0.05
C 2.29 0.71 0.78
C -0.12 1.60 0.70
P -1.65 0.53 0.66
N -1.28 -0.54 1.92
H -0.79 0.08 -2.98
H -0.87 1.53 -1.98
H -2.33 0.59 -2.28
H -1.44 -1.33 -0.97
H 0.19 -3.04 -0.24
H 1.28 1.46 -0.95
H 2.07 0.14 1.69
H 2.69 1.67 1.08
H 3.05 0.16 0.23
H 0.13 1.75 1.75
H -0.35 2.57 0.27
H -2.08 -1.07 2.24
H -0.47 -1.15 1.85

Bond lengths, start to saddle to product (Å; atoms in order): C2–Cl3 1.82, 2.62, 3.84; C4–P9 1.91, 2.12, 2.60; O5–H15 0.96, 0.98, 1.80; C2–P9 2.97, 2.84, 1.87; Cl3–H15 2.46, 2.45, 1.30


CC(C)=CPO → C=C(C)/C=P/O.[H][H] (loss of hydrogen)

Reactant (Å):
C -0.42 1.51 0.28
C 0.10 0.30 -0.45
C -0.07 0.36 -1.94
C 0.69 -0.74 0.14
P 1.13 -0.99 1.88
O 0.68 -2.55 2.12
H -0.42 1.38 1.35
H 0.20 2.38 0.04
H -1.43 1.74 -0.05
H -1.12 0.51 -2.20
H 0.27 -0.56 -2.42
H 0.49 1.19 -2.36
H 1.07 -1.54 -0.49
H 0.03 -0.30 2.44
H -0.20 -2.74 1.78

Transition state (Å), 50.8 kcal/mol above it:
C -0.01 1.55 0.32
C 0.29 0.43 -0.46
C 0.01 0.47 -1.94
C 0.65 -0.76 0.16
P 0.62 -0.96 1.87
O 0.52 -2.57 2.07
H 0.55 1.76 1.22
H -0.45 2.42 -0.15
H -1.01 0.79 1.31
H -0.97 0.91 -2.13
H 0.02 -0.53 -2.37
H 0.75 1.07 -2.46
H 0.80 -1.64 -0.46
H -0.98 0.07 1.82
H 0.21 -3.04 1.29

Product (Å), at 28.7 kcal/mol:
C 0.51 1.64 0.39
C 0.37 0.51 -0.32
C -0.40 0.48 -1.61
C 0.92 -0.77 0.14
P 0.73 -1.25 1.72
O 1.50 -2.68 1.87
H 1.12 1.66 1.29
H 0.05 2.56 0.07
H -2.31 0.49 0.93
H -0.72 1.47 -1.91
H -1.28 -0.16 -1.52
H 0.22 0.06 -2.41
H 1.37 -1.42 -0.61
H -3.03 0.33 0.99
H 1.97 -2.96 1.08

Changing bonds at start, saddle and product (Å; atoms numbered as listed): C1–H9 1.09, 1.60, 3.10; P5–H14 1.42, 1.90, 4.15; H9–H14 3.54, 0.88, 0.74